Calculated reactions (electronic energies, gas phase; ±0.5 kcal/mol)

From CNC1(OP)S/C1=C(\C)Cl

| product | barrier (kcal/mol) |
|---|---|
| CNC1=C(C(C)Cl)[S+]1P[O-] | 42 |
| C/N=C1\S\C1=C(/C)Cl.OP | 47 |

From CCC(C)N[N+](=O)[O-]

| product | barrier (kcal/mol) |
|---|---|
| CCC(C)/N=[N+](\[O-])O | 38 |
| CCC(C)=N.O=NO | 53 |
| C/C=C\C.N=[N+]([O-])O | 57 |
| C=CCC.N=[N+]([O-])O | 57 |
| C[C@@H]1NN(O)O[C@@H]1C | 69 |

From CC#CPO

| product | barrier (kcal/mol) |
|---|---|
| CC=C=PO | 48 |
| CC1=CP1O | 54 |
| C=C=C=P.O | 65 |
| C#CC.O=P | 65 |
| C=C=C=PO.[H][H] | 67 |
| CC(O)=C=P | 68 |
| CC#CP=O.[H][H] | 71 |
| C=CC#[PH]O | 75 |